Computed barriers for different R in [R]CC(=O)OC(C)=O with formonitrile oxide (electronic energies, gas phase; relative to separate molecules; lowest routes found; from a machine-learned potential, ±0.9 kcal/mol)

R = cyano: C#[N+][O-].CC(=O)OC(=O)CC#N → CC(=O)O/C=N\OC(=O)CC#N

barrier, kcal/mol
C#[N+][O-].CC(=O)OC(=O)CS(C)(=O)=O → CC(=O)O/C=N\OC(=O)CS(C)(=O)=O: 26.2
C#[N+][O-].CC(=O)OC(=O)CC(F)(F)F → CC(=O)O/C=N\OC(=O)CC(F)(F)F: 26.5
C#[N+][O-].CC(=O)OC(=O)Cc1ccncc1 → CC(=O)O/C=N\OC(=O)Cc1ccncc1: 26.8
C#[N+][O-].CC(=O)OC(=O)CCF → CC(=O)O/C=N\OC(=O)CCF: 26.9
C#[N+][O-].CC(=O)OC(=O)CBr → CC(=O)O/C=N\OC(=O)CBr: 26.9
C#[N+][O-].C=CCCC(=O)OC(C)=O → C=CCCC(=O)O/N=C\OC(C)=O: 27.3
C#[N+][O-].CC(=O)OC(=O)CC#N → CC(=O)O/C=N\OC(=O)CC#N: 27.4
C#[N+][O-].CCCC(=O)OC(C)=O → CCCC(=O)O/N=C\OC(C)=O: 27.8
C#[N+][O-].CC#CCC(=O)OC(C)=O → CC#CCC(=O)O/N=C\OC(C)=O: 29.3